Loss of nitrogen, calculated barrier and reaction energy (electronic energies, gas phase; products apart; machine-learned potential)

barrier, reaction energy in kcal/mol
N=N/C(N)=N/C(=N)ON>>N#N.N=C(N[C]N)ON  27.7 ± 0.6  -23.0 ± 0.6
C=C1CCCC1(Cl)N=N>>CC1=C(Cl)CCC1.N#N  11.8 ± 0.7  -58.2 ± 0.7
C=C(SN=N)C(=O)/C(Cl)=C\Cl>>C=C(S)C(=O)/C(Cl)=C\Cl.N#N  22.5 ± 0.8  -59.1 ± 0.8
CC[C@H]1C[C@H](C)N=NS1>>CC[C@H]1C[C@H](C)S1.N#N  28.3 ± 2.1  -41.1 ± 0.6